Calculated reaction energies (electronic energies, gas phase; relative to separate molecules; from a machine-learned potential, ±0.5 kcal/mol)

Reactions of C=C/C=C/OC.CC(=O)OC=C=O
1. CO[C@@H]1C=CCC(=O)[C@H]1OC(C)=O; ΔE = -53 kcal/mol  ([4+2] cycloaddition)
2. CO[C@@H]1C=CC[C@H](OC(C)=O)C1=O; ΔE = -51 kcal/mol  ([4+2] cycloaddition)